Isomers, calculated energies in kcal/mol (gas phase, no zero-point energy; best shapes found; ±0.6 kcal/mol)

isomer,energy
CC1N=C1C1=CCC=N1,0.0
C/C=C1\C2=CCC=NN21,37.4
C=CC1=C=CCCN=N1,40.8
C=CN1C#CCCC=N1,50.8
CC1C2=C=CCC=NN21,64.3

isomer,energy
CCC(=C=O)C=C=C=NC,0.0
C/C=C(\C=O)C=C=C=NC,0.6
CN=C=C/C=C1/C(=O)C1C,14.0

isomer,energy
FC1(Br)CC=CSC1,0.0
FC1(CBr)CC=CS1,1.4
CC(F)(Br)/C=C\C=S,18.2
C=C(F)CC(Br)C=S,20.6
F[C@@]1(Br)C[C@H](C=S)C1,23.4
C=CCC(F)(Br)C=S,24.8

isomer,energy
CC1CCSC=N1,0.0
C=CC(C)NC=S,10.7
C=CCCSC=N,19.2
[C-]#[N+]C(C)CCS,20.3
C=CC(C)/N=C\S,22.2
C=NC(C)CC=S,25.2

isomer,energy
C=N/C(=C/C)C(CN)N=O,0.0
C=N/C(=C\C)C(CN)N=O,0.7
C[C@H]1CN=C1[C@@H](CN)N=O,1.3

isomer,energy
BCSC1=CN(P)CCC1,0.0
BCS/C(=C/NP)CC=C,17.7
BCSC1C=[N+]([PH-])CCC1,18.9
BCSC(/C=N/P)CC=C,20.9